FC(F)(F)OCBr with 7 partners: lowest computed barriers found (gas phase, no zero-point energy; reactants and products apart; closed-shell steps only; machine-learned potential)

- ozone → OOOC(Br)OC(F)(F)F (barrier 128 ± 9 kJ/mol, reaction energy -191 ± 3 kJ/mol)
- ethanol → CBr.CC=O.OC(F)(F)F (barrier 309 ± 3 kJ/mol, reaction energy -10 ± 3 kJ/mol)
- 2-methoxybutadiene → CO/C(C)=C/CC(Br)OC(F)(F)F (barrier 219 ± 4 kJ/mol, reaction energy -113 ± 4 kJ/mol)
- hydroxylamine → Br.ONCOC(F)(F)F (barrier 198 ± 3 kJ/mol, reaction energy -30 ± 3 kJ/mol)
- methyl vinyl ether → COC(Br)CCOC(F)(F)F (barrier 243 ± 4 kJ/mol, reaction energy -129 ± 3 kJ/mol)
- vinyl alcohol → Br.O=CCCOC(F)(F)F (barrier 170 ± 4 kJ/mol, reaction energy -66 ± 3 kJ/mol)
- dimethylborane → CB(C)C(Br)OC(F)(F)F.[H][H] (barrier 126 ± 3 kJ/mol, reaction energy -11 ± 3 kJ/mol)